Calculated reactions (gas phase, no zero-point energy; relative to separate molecules; closed-shell steps only; from a machine-learned potential)

# C=C(S)N(CCC)C(=O)CN
- C=C([S-])[NH+](CCC)C(=O)CN: activation energy 38 ± 1 kcal/mol  ([1,3] hydrogen shift)
- CCC[N+](/C([O-])=C/N)=C(/C)S: activation energy 48 ± 1 kcal/mol  ([1,5] hydrogen shift)
- CCCN(C(=O)CN)C(C)=S: activation energy 49 ± 1 kcal/mol  ([1,3] hydrogen shift)
- C#CS.CCC/N=C(\O)CN: activation energy 88 ± 1 kcal/mol


# C#CC(=O)OCC(=O)CO
- C#CC1(O)OC/C(=C/O)O1: activation energy 54 ± 1 kcal/mol
- C=C=C=O.O=CC(=O)CO: activation energy 55 ± 1 kcal/mol
- C#CC(=O)OCC1(O)CO1: activation energy 59 ± 1 kcal/mol
- C#CC(=O)OC.C=O.[C-]#[O+]: activation energy 75 ± 1 kcal/mol
- O=C1COC(=O)/C(=C\O)C1: activation energy 107 ± 1 kcal/mol


# CC1=NO[SiH2]N=C=C1Br
- CC1=C(Br)C2=N[SiH2]ON21: activation energy 33 ± 1 kcal/mol  (ring closure (ring of 4))
- CN=C=C(Br)C#[N+][SiH2][O-]: activation energy 53 ± 1 kcal/mol
- C=C1NO[SiH2]N=C=C1Br: activation energy 58 ± 1 kcal/mol  ([1,3] hydrogen shift)


# C=C1C[C@@]2(N)O[C@@H]1S[C@@]2(C)S
- C=C1C[C@](N)(C(C)=S)O[C@@H]1S: activation energy 42 ± 1 kcal/mol


# C=C=C1C2NN12.ClC1C=CCN1
- C#C[C@@]1([C@@H]2CCN[C@@H]2Cl)[C@@H]2NN21: activation energy 39 ± 1 kcal/mol  (addition)


# C=CC[C@@]1(N)C[C@@]1(C)S
- C=C/C=C(/N)CC(C)S: activation energy 52 ± 1 kcal/mol
- C[C@@H]1C[C@@]2(N)C[C@@]2(C)S1: activation energy 56 ± 1 kcal/mol
- C=CCC(C)(N)C(C)=S: activation energy 57 ± 1 kcal/mol
- C=CC.CC1(S)CC1=N: activation energy 62 ± 1 kcal/mol  (loss of propene)
- C=CC[C@@]1([NH3+])[CH-][C@@]1(C)S: activation energy 71 ± 1 kcal/mol  ([1,3] hydrogen shift)
- C=CC.CC1(S)C=C1N: activation energy 73 ± 1 kcal/mol  (loss of propene)
- C=CCC1(N)C=C1C.S: activation energy 82 ± 2 kcal/mol  (loss of hydrogen sulfide)
- C[C@@]1(S)C[C@]12CCCN2: activation energy 98 ± 1 kcal/mol


# O=C(S)[C@@]1(F)NC[C@@H]1S
- OC(=S)[C@@]1(F)NC[C@@H]1S: activation energy 34 ± 1 kcal/mol  ([1,3] hydrogen shift)
- C=CS.N=C(F)C(=O)S: activation energy 65 ± 2 kcal/mol  (retro-[2+2] cycloaddition)


# BrC(Br)=C=C=C1CC1
- C=CC#CC=C(Br)Br: activation energy 91 ± 1 kcal/mol
- BrC(Br)=CC1=C2CC12: activation energy 94 ± 1 kcal/mol